Easiest reactions found, calculated (electronic energies, gas phase; reactants and products apart; closed-shell steps only; from a machine-learned potential)

C=CC/C(CC#N)=N\O
→ CC1CC(CC#N)=NO1: ΔE = -59 ± 3 kJ/mol, barrier 219 ± 3 kJ/mol
→ C=CC/C(=C\C#N)NO: ΔE = 36 ± 3 kJ/mol, barrier 253 ± 3 kJ/mol  ([1,3] hydrogen shift)
→ O/N=C1/C=C=NCCC1: ΔE = 97 ± 3 kJ/mol, barrier 255 ± 3 kJ/mol
→ N#CCC1=NOCCC1: ΔE = -38 ± 3 kJ/mol, barrier 304 ± 3 kJ/mol
→ C=CCC(CC#N)N=O: ΔE = 74 ± 3 kJ/mol, barrier 360 ± 3 kJ/mol  ([1,3] hydrogen shift)

C/C=C/C1[BH2-][OH+]1.CC1(F)CCC1
→ BO.C/C=C/[C@@H]1CC[C@@](C)(F)C1: ΔE = -266 ± 4 kJ/mol, barrier 247 ± 4 kJ/mol

CC1(O)CP1.CCC(Cl)=C=O
→ CC/C(Cl)=C(\O)OC1(C)CP1: ΔE = -80 ± 3 kJ/mol, barrier 112 ± 3 kJ/mol  (addition)
→ CC[C@@](Cl)(C=O)P1C[C@]1(C)O: ΔE = -131 ± 3 kJ/mol, barrier 142 ± 3 kJ/mol  (addition)
→ CC[C@@](Cl)(C=O)C[C@@]1(O)CP1: ΔE = -125 ± 3 kJ/mol, barrier 223 ± 9 kJ/mol  (addition)

C/C=C1/C(OS)=CN1O
→ CC=C=C(/C=N/O)OS: ΔE = -47 ± 3 kJ/mol, barrier 93 ± 3 kJ/mol  (ring opening)
→ C/C=C1\N=CC1(O)OS: ΔE = -181 ± 3 kJ/mol, barrier 168 ± 3 kJ/mol  ([1,3] shift of a group)
→ CC(O)C1=C(OS)C=N1: ΔE = -32 ± 3 kJ/mol, barrier 187 ± 9 kJ/mol  ([1,5] shift of a group)
→ C[C@@H]1N2C=C(OS)[C@@]12O: ΔE = -78 ± 3 kJ/mol, barrier 199 ± 9 kJ/mol
→ C=CC1=C(OS)CN1O: ΔE = -18 ± 3 kJ/mol, barrier 315 ± 3 kJ/mol  ([1,5] hydrogen shift)

C=C(N)N(S)/C(OC)=C(\F)Cl
→ C=C=N.CO/C(=N\S)C(F)Cl: ΔE = 42 ± 3 kJ/mol, barrier 230 ± 3 kJ/mol
→ CO/C(=C(/F)Cl)N(S)C(C)=N: ΔE = -39 ± 3 kJ/mol, barrier 234 ± 3 kJ/mol  ([1,3] hydrogen shift)
→ CO[C@@]1([C@@H](F)Cl)CC(=N)N1S: ΔE = -77 ± 3 kJ/mol, barrier 250 ± 3 kJ/mol
→ C#CN.CO/C(=N\S)C(F)Cl: ΔE = 101 ± 3 kJ/mol, barrier 277 ± 3 kJ/mol
→ C=C=N.CO/C(NS)=C(/F)Cl: ΔE = 110 ± 3 kJ/mol, barrier 304 ± 3 kJ/mol

C/[O+]=C1/N=C(Br)[BH2-]/C1=C\Cl
→ C/[O+]=C1/N=C[BH-](Br)/C1=C\Cl: ΔE = -101 ± 3 kJ/mol, barrier 32 ± 3 kJ/mol
→ C/[O+]=C1/N=C(Br)[BH-]2C(Cl)C21: ΔE = -50 ± 3 kJ/mol, barrier 145 ± 9 kJ/mol